Calculated reaction path (gas phase, no zero-point energy; machine-learned potential, ±0.02 eV)

CCON(CO)CCl → C=O.CCONCCl (loss of formaldehyde)

18
reactant, positions in Å
C 2.6 0.8 -0.6
C 1.4 0.7 0.3
O 0.3 0.1 -0.5
N -0.8 -0.1 0.3
C -1.0 -1.5 0.5
O -2.0 -1.8 1.4
C -1.9 0.5 -0.3
Cl -2.3 -0.1 -2.0
H 2.9 -0.1 -1.1
H 2.3 1.5 -1.5
H 3.4 1.3 -0.1
H 1.0 1.6 0.7
H 1.6 -0.0 1.1
H -1.2 -2.0 -0.4
H 0.0 -1.9 0.8
H -1.7 -1.4 2.2
H -1.7 1.6 -0.5
H -2.8 0.4 0.3

18
transition state, 2.03 eV above the reactant
C 2.6 0.8 -0.2
C 1.3 0.4 0.5
O 0.3 0.4 -0.5
N -0.9 -0.1 0.0
C -1.0 -1.6 0.4
O -1.4 -1.4 1.7
C -2.0 0.4 -0.7
Cl -2.0 -0.1 -2.4
H 2.9 -0.0 -0.8
H 2.5 1.7 -0.7
H 3.4 0.9 0.6
H 1.0 1.2 1.2
H 1.4 -0.5 1.0
H -1.8 -2.1 -0.3
H -0.0 -2.1 0.3
H -1.1 -0.1 1.2
H -1.9 1.5 -0.7
H -2.9 0.1 -0.2

18
product, 0.75 eV relative to the reactant
C 2.6 1.3 -0.8
C 1.6 0.3 -0.2
O 0.4 1.1 -0.1
N -0.7 0.2 0.4
C -1.7 -2.2 1.7
O -2.7 -1.5 2.0
C -1.7 0.2 -0.6
Cl -1.4 -0.9 -1.9
H 2.3 1.6 -1.8
H 2.8 2.1 -0.2
H 3.6 0.7 -0.9
H 1.9 0.0 0.8
H 1.4 -0.5 -0.8
H -1.7 -2.6 0.6
H -0.9 -2.4 2.4
H -1.0 0.7 1.2
H -1.9 1.2 -1.1
H -2.6 -0.1 -0.1

Bond lengths, start to saddle to product (Å; atoms in order): N4–C5 1.46, 1.57, 2.95; O6–H16 0.96, 1.44, 2.86; N4–H16 2.52, 1.18, 1.02


C=C(Br)C(=C)NCC → CCNC1=C(Br)CC1 (ring closure (ring of 4))

18
reactant, positions in Å
C 2.5 1.5 1.3
C 1.2 1.4 1.0
Br -0.1 2.5 1.9
C 0.6 0.6 -0.1
C 1.3 0.5 -1.3
N -0.6 -0.0 0.2
C -1.1 -1.0 -0.7
C -2.4 -1.6 -0.2
H 2.8 2.1 2.1
H 3.2 0.8 0.8
H 0.9 -0.2 -2.1
H 2.2 1.1 -1.4
H -0.8 -0.2 1.1
H -0.4 -1.8 -0.9
H -1.3 -0.5 -1.7
H -3.2 -0.8 -0.1
H -2.3 -2.0 0.8
H -2.8 -2.3 -0.9

18
transition state, 1.75 eV above the reactant
C 2.5 1.4 0.9
C 1.1 1.3 1.2
Br 0.2 2.2 2.7
C 0.5 0.5 0.3
C 1.5 0.5 -0.8
N -0.7 -0.2 0.3
C -1.1 -1.0 -0.7
C -2.6 -1.4 -0.6
H 3.0 2.3 1.1
H 3.1 0.5 1.0
H 1.7 -0.4 -1.4
H 1.7 1.5 -1.3
H -1.0 -0.4 1.3
H -0.5 -2.0 -0.8
H -0.9 -0.5 -1.7
H -3.2 -0.5 -0.6
H -2.7 -1.9 0.3
H -2.9 -2.0 -1.4

18
product, 0.19 eV relative to the reactant
C 2.4 1.3 0.7
C 1.1 1.1 1.5
Br 0.7 1.4 3.2
C 0.4 0.5 0.5
C 1.6 0.6 -0.5
N -0.9 0.1 0.3
C -1.1 -1.0 -0.7
C -2.6 -1.3 -0.8
H 2.7 2.3 0.5
H 3.3 0.7 1.0
H 2.0 -0.3 -0.9
H 1.4 1.3 -1.4
H -1.4 -0.0 1.1
H -0.6 -1.9 -0.3
H -0.6 -0.8 -1.6
H -3.0 -0.4 -1.3
H -3.0 -1.5 0.1
H -2.7 -2.1 -1.5

Bond lengths, start to saddle to product (Å; atoms in order): C1–C5 3.01, 2.17, 1.57


CC(O[N+](=O)[O-])S(C)=O → CC=O.CSO[N+](=O)[O-] (loss of acetaldehyde)

16
reactant, positions in Å
C 0.9 1.8 0.2
C 0.4 0.4 0.3
O 0.1 0.2 1.7
N -0.1 -1.2 2.0
O -0.5 -1.3 3.1
O 0.2 -2.0 1.1
S -1.2 0.3 -0.6
C -0.6 -0.8 -1.9
O -2.2 -0.5 0.2
H 1.9 1.9 0.7
H 1.1 2.1 -0.9
H 0.2 2.5 0.6
H 1.1 -0.3 -0.1
H 0.2 -0.3 -2.5
H -1.5 -1.0 -2.6
H -0.3 -1.7 -1.5

16
transition state, 1.03 eV above the reactant
C 1.1 2.0 0.2
C 0.7 0.5 0.5
O 0.4 0.3 1.7
N -0.6 -1.5 1.7
O -1.2 -1.6 2.7
O -0.0 -2.2 1.0
S -1.2 0.3 -0.6
C -0.7 -0.8 -1.9
O -2.0 -0.5 0.4
H 2.0 2.2 0.7
H 1.1 2.1 -0.8
H 0.3 2.6 0.7
H 1.3 -0.2 -0.0
H 0.1 -0.3 -2.5
H -1.5 -1.1 -2.5
H -0.2 -1.7 -1.4

16
product, 0.04 eV relative to the reactant
C 1.6 2.4 0.8
C 1.2 1.0 1.2
O 0.3 0.8 2.0
N -0.9 -1.6 1.1
O -1.4 -2.0 2.1
O 0.2 -1.9 0.6
S -1.1 -0.1 -1.0
C -1.3 -1.4 -2.2
O -1.8 -0.8 0.3
H 2.7 2.6 1.0
H 1.5 2.5 -0.3
H 1.0 3.2 1.3
H 1.8 0.2 0.7
H -1.0 -0.9 -3.2
H -2.4 -1.7 -2.3
H -0.7 -2.2 -2.0

Bond lengths, start to saddle to product (Å; atoms in order): C2–S7 1.88, 2.24, 3.44; O3–N4 1.43, 1.99, 2.84; N4–O9 2.79, 2.09, 1.53